Calculated reactions, lowest barriers found (electronic energies, gas phase; products apart; closed-shell steps only; from a machine-learned potential)

From C=C[Si]1(CC)COC1=O
  C=C[Si]1(CC)CO1.[C-]#[O+]   activation energy 1.40 ± 0.03 eV, ΔE = 0.19 ± 0.03 eV  (loss of carbon monoxide)
  C=C[Si](=C=O)CC.C=O   activation energy 2.16 ± 0.03 eV, ΔE = 2.16 ± 0.03 eV  (retro-[2+2] cycloaddition)
  C=C[Si](=C)CC.O=C=O   activation energy 2.20 ± 0.09 eV, ΔE = 0.17 ± 0.03 eV  (retro-[2+2] cycloaddition)
  C=C[Si](C=O)(C=O)CC   activation energy 3.00 ± 0.03 eV, ΔE = 0.79 ± 0.03 eV
  C=C=[Si](CC)COC=O   activation energy 3.64 ± 0.03 eV, ΔE = 1.61 ± 0.03 eV
From CC[C@H](NO)O[C@H](O)Cl
  CCC(O)NO.O=CCl   activation energy 2.16 ± 0.03 eV, ΔE = 0.35 ± 0.03 eV
  CCC(=N)OC(O)Cl.O   activation energy 2.80 ± 0.03 eV, ΔE = -1.43 ± 0.03 eV  (loss of water)
From CC1(C)N[C@](C)(F)[C@H](O)O1
  CC1=NC(C)(C)OC1O.F   activation energy 1.90 ± 0.03 eV, ΔE = 0.39 ± 0.03 eV  (loss of hydrogen fluoride)
  CC(C)(O)NC(C)(F)C=O   activation energy 2.14 ± 0.03 eV, ΔE = 0.47 ± 0.03 eV
  C=C(C)O[C@@H](O)[C@](C)(N)F   activation energy 3.52 ± 0.03 eV, ΔE = 0.85 ± 0.03 eV
From CC(C#N)(C[SiH3])CCF
  CCC(C)(C#N)C[SiH2]F   activation energy 2.84 ± 0.03 eV, ΔE = -2.28 ± 0.03 eV
  C=CC(C)(C#N)C[SiH3].F   activation energy 2.84 ± 0.03 eV, ΔE = 0.55 ± 0.03 eV  (loss of hydrogen fluoride)
  C=CF.CC(=C=N)C[SiH3]   activation energy 3.17 ± 0.03 eV, ΔE = 2.17 ± 0.03 eV
  CC1(CCF)C=N[SiH2]C1   activation energy 3.27 ± 0.03 eV, ΔE = -0.59 ± 0.03 eV
  C[C@]1(C[SiH3])[C]N[C@H](F)C1   activation energy 3.85 ± 0.03 eV, ΔE = 1.43 ± 0.03 eV
From CC1(Cl)CCC1=O
  C=C.CC(Cl)=C=O   activation energy 2.30 ± 0.02 eV, ΔE = 1.59 ± 0.02 eV  (retro-[2+2] cycloaddition)
  C=C(C)Cl.C=C=O   activation energy 2.36 ± 0.02 eV, ΔE = 1.03 ± 0.02 eV  (retro-[2+2] cycloaddition)
  C=C1CCC1=O.Cl   activation energy 2.52 ± 0.02 eV, ΔE = 0.86 ± 0.02 eV  (loss of hydrogen chloride)
  CC1=CCC1=O.Cl   activation energy 2.63 ± 0.02 eV, ΔE = 0.76 ± 0.02 eV  (loss of hydrogen chloride)
  C[C@H]1C(=O)C[C@H]1Cl   activation energy 3.25 ± 0.02 eV, ΔE = 0.03 ± 0.02 eV
  C[C@]1(Cl)C[C@H]1C=O   activation energy 3.41 ± 0.02 eV, ΔE = 0.36 ± 0.02 eV
  C=C(Cl)CCC=O   activation energy 3.51 ± 0.02 eV, ΔE = 0.13 ± 0.02 eV
  CC1(Cl)CC=C1O   activation energy 3.53 ± 0.02 eV, ΔE = 0.55 ± 0.02 eV
From CC(=O)C(C)/C(F)=C(/C)S
  CC(=S)[C@]1(F)[C@@H](C)[C@]1(C)O   activation energy 0.94 ± 0.03 eV, ΔE = 0.70 ± 0.03 eV
  CC(=O)[C@H](C)[C@@H](F)C(C)=S   activation energy 2.57 ± 0.03 eV, ΔE = -0.04 ± 0.03 eV  ([1,3] hydrogen shift)
  C/C=C(/F)C(C)=S.CC=O   activation energy 2.58 ± 0.03 eV, ΔE = 1.15 ± 0.03 eV  (loss of acetaldehyde)
  CC(=O)C(C)=C=C(C)S.F   activation energy 2.99 ± 0.03 eV, ΔE = 0.88 ± 0.03 eV  (loss of hydrogen fluoride)
  C.CC(=O)/C=C(\F)C(C)=S   activation energy 3.06 ± 0.03 eV, ΔE = 0.75 ± 0.03 eV  (loss of methane)